Calculated reaction energies (gas phase, no zero-point energy; products apart; ±2 kJ/mol)

From C[C@@]1(O)[C@@H](O)[C@@]1(C)S
  CC(=O)[C@@H](O)[C@@H](C)S   ΔE = -108 kJ/mol
  CC(=S)/C=C(\C)O.O   ΔE = -34 kJ/mol  (loss of water)
  C[C-]([SH2+])C(C)(O)C=O   ΔE = 184 kJ/mol
  CC(=O)C(C)(S)CO   ΔE = -101 kJ/mol
  C=C1[C@@H](O)[C@@]1(C)S.O   ΔE = 103 kJ/mol  (loss of water)
  C=C1[C@H](O)[C@@]1(C)O.S   ΔE = 150 kJ/mol  (loss of hydrogen sulfide)
  CC1=C(O)C1(C)S.O   ΔE = 129 kJ/mol  (loss of water)